Lowest calculated barriers found (electronic energies, gas phase; reactants and products apart; closed-shell steps only; machine-learned potential)

reactant: C=C1CN=C=C1CS
product: C=C1CN=CC12CS2
reaction energy: -59.0 ± 2.1 kcal/mol
barrier: 11.0 ± 2.1 kcal/mol

reactant: C=C1CN=C=C1CS
product: CC1=C(C[S-])C#[N+]C1
reaction energy: +0.2 ± 2.1 kcal/mol
barrier: 21.1 ± 2.1 kcal/mol

reactant: C=C1CN=C=C1CS
product: CC1=C2CSC2=NC1
reaction energy: -55.4 ± 2.1 kcal/mol
barrier: 21.1 ± 2.1 kcal/mol

---

reactant: C=COCP(C)OC
product: COP(C)CCC=O
reaction energy: -19.9 ± 0.6 kcal/mol
barrier: 69.8 ± 2.1 kcal/mol

reactant: C=COCP(C)OC
product: C=COP(CC)OC
reaction energy: -23.9 ± 0.6 kcal/mol
barrier: 75.6 ± 0.6 kcal/mol

reactant: C=COCP(C)OC
product: C=COCPC.C=O
reaction energy: +31.5 ± 0.6 kcal/mol
barrier: 84.3 ± 0.6 kcal/mol

reactant: C=COCP(C)OC
product: COP1COC(C)C1
reaction energy: -18.9 ± 0.6 kcal/mol
barrier: 85.9 ± 0.6 kcal/mol

reactant: C=COCP(C)OC
product: COP1CCCOC1
reaction energy: -14.2 ± 0.6 kcal/mol
barrier: 113.6 ± 0.6 kcal/mol

---

reactant: CC=C=C=C=NCC
product: C=CC#C/C=N\CC
reaction energy: -11.5 ± 0.6 kcal/mol
barrier: 59.1 ± 0.6 kcal/mol

---

reactant: C#CC(N)(O)O.PNCC=S
product: C=C(PNCC=S)C(N)(O)O
reaction energy: -45.4 ± 0.8 kcal/mol
barrier: 32.9 ± 0.8 kcal/mol

---

reactant: C[BH-]1[NH2+]CC1(N)N
product: C=C(N)N.CBN
reaction energy: -15.8 ± 0.5 kcal/mol
barrier: 38.0 ± 0.5 kcal/mol

reactant: C[BH-]1[NH2+]CC1(N)N
product: CB1NCC1(N)N.[H][H]
reaction energy: +11.7 ± 0.5 kcal/mol
barrier: 50.8 ± 0.5 kcal/mol

reactant: C[BH-]1[NH2+]CC1(N)N
product: C.NC1(N)BNC1
reaction energy: +7.6 ± 0.5 kcal/mol
barrier: 56.3 ± 0.5 kcal/mol

reactant: C[BH-]1[NH2+]CC1(N)N
product: C[BH-]1[NH2+]CC1=N.N
reaction energy: +14.1 ± 0.5 kcal/mol
barrier: 60.7 ± 0.5 kcal/mol

reactant: C[BH-]1[NH2+]CC1(N)N
product: C[BH-]1[NH2+]C=C1N.N
reaction energy: +13.8 ± 0.5 kcal/mol
barrier: 84.2 ± 0.5 kcal/mol

---

reactant: C=C(C)CSS.CC=C=C(C)P
product: CC=C=C(C)PCC(C)CSS
reaction energy: -24.4 ± 0.8 kcal/mol
barrier: 51.6 ± 0.9 kcal/mol

---

reactant: CCOC(C)(C)F
product: C=C(C)OCC.F
reaction energy: +19.2 ± 0.5 kcal/mol
barrier: 50.0 ± 0.5 kcal/mol

reactant: CCOC(C)(C)F
product: C=C(C)F.CCO
reaction energy: +26.6 ± 0.5 kcal/mol
barrier: 76.5 ± 0.5 kcal/mol

reactant: CCOC(C)(C)F
product: CC(C)=O.CCF
reaction energy: +11.2 ± 0.5 kcal/mol
barrier: 76.9 ± 0.5 kcal/mol

reactant: CCOC(C)(C)F
product: CC(C)F.CC=O
reaction energy: +13.9 ± 0.5 kcal/mol
barrier: 96.7 ± 2.1 kcal/mol

---

reactant: C=CC(C)(C=C)[SiH2]C
product: C=C/C(C)=C/C[SiH2]C
reaction energy: -8.3 ± 0.6 kcal/mol
barrier: 41.0 ± 0.6 kcal/mol

reactant: C=CC(C)(C=C)[SiH2]C
product: C=C[C@@]1(C)[C@H](C)[Si@H]1C
reaction energy: +7.2 ± 0.6 kcal/mol
barrier: 53.9 ± 0.6 kcal/mol

reactant: C=CC(C)(C=C)[SiH2]C
product: C[SiH2][C@@]1(C)[C@@H]2CC[C@@H]21
reaction energy: +10.2 ± 0.6 kcal/mol
barrier: 64.5 ± 2.1 kcal/mol

reactant: C=CC(C)(C=C)[SiH2]C
product: C=C[C@@]1(C)CC[Si@H]1C
reaction energy: -7.8 ± 0.6 kcal/mol
barrier: 67.9 ± 2.1 kcal/mol

reactant: C=CC(C)(C=C)[SiH2]C
product: C[SiH2][C@@]1(C)C=C[C@@H]1C
reaction energy: +5.7 ± 0.6 kcal/mol
barrier: 101.4 ± 0.6 kcal/mol

reactant: C=CC(C)(C=C)[SiH2]C
product: C[SiH2]C1(C)C=CCC1
reaction energy: -18.6 ± 0.6 kcal/mol
barrier: 105.6 ± 0.6 kcal/mol

---

reactant: BrC1=NCCC1.O=C1CNN1S
product: O[C@@]1([C@]2(Br)CCC=N2)CNN1S
reaction energy: -4.2 ± 0.8 kcal/mol
barrier: 53.0 ± 0.8 kcal/mol

---

reactant: C=NC(C)=O.CCNN=O
product: CC/N=N/OCNC(C)=O
reaction energy: -26.4 ± 0.7 kcal/mol
barrier: 13.0 ± 0.7 kcal/mol

reactant: C=NC(C)=O.CCNN=O
product: C/C(O)=N/CCCNN=O
reaction energy: -18.8 ± 0.7 kcal/mol
barrier: 43.7 ± 0.7 kcal/mol

reactant: C=NC(C)=O.CCNN=O
product: CC(=O)/N=C\N=O.CCN
reaction energy: +8.9 ± 0.7 kcal/mol
barrier: 60.8 ± 0.8 kcal/mol

reactant: C=NC(C)=O.CCNN=O
product: C/N=C(/C)OCCNN=O
reaction energy: -2.8 ± 0.7 kcal/mol
barrier: 66.8 ± 0.7 kcal/mol

reactant: C=NC(C)=O.CCNN=O
product: C.C=NC(=O)N(CC)N=O
reaction energy: -3.6 ± 0.7 kcal/mol
barrier: 85.1 ± 0.7 kcal/mol

---

reactant: CCOC1(C=O)OC1=S
product: CCSC(=O)C(=O)C=O
reaction energy: -32.7 ± 0.6 kcal/mol
barrier: 36.0 ± 0.6 kcal/mol

---

reactant: CC#CC#CC/C(C)=C/Br
product: CC#CC1=CC=C(C)C1Br
reaction energy: -32.7 ± 0.7 kcal/mol
barrier: 66.7 ± 0.7 kcal/mol